Hydrogen transfer between molecules, calculated barrier (electronic energies, gas phase; relative to separate molecules)

barrier in kcal/mol
C=C(S)C(N)=O.SC1=NCNC1 → C/C(S)=C(\N)[O-].SC1=NC[NH+]=C1: 37.3 ± 2.2
C=CN=C=CC.Cc1[nH]cnc1Br → CC=C=[N+]=CC.Cc1[n-]cnc1Br: 37.5 ± 0.9
C[C@]1(S)O[C@H]1Cl.O=NSCBr → C[C@]1([S-])O[C@H]1Cl.O/N=[S+]/CBr: 43.7 ± 2.1
C=CN=C=CC.Cc1[nH]cnc1Br → C=C1NC=[N+]=C1Br.C=C[N-]/C=C\C: 47.4 ± 2.2
FC1=CN=CC1.O=C(F)C#CO → FC1=C[NH+]=CC1.O=C(F)C#C[O-]: -12.4 ± 0.8